Calculated reaction path (gas phase, no zero-point energy; ±0.03 eV)

OC[C@H]1CC[C@@H](CF)C1 → C=C1CCC(CO)C1.F (loss of hydrogen fluoride)

Start (Å)
C 0.72 1.05 -0.90
C -0.69 0.61 -1.32
C -1.37 0.18 -0.01
C -0.23 -0.53 0.72
C 0.99 0.36 0.47
C -2.59 -0.66 -0.24
F -3.15 -1.03 0.97
C 2.30 -0.41 0.47
O 2.53 -1.12 1.67
H 1.46 0.76 -1.64
H 0.77 2.13 -0.79
H -1.24 1.39 -1.85
H -0.63 -0.26 -1.99
H -1.66 1.07 0.55
H -0.07 -1.51 0.26
H -0.44 -0.70 1.77
H 1.04 1.12 1.25
H -2.33 -1.58 -0.77
H -3.35 -0.13 -0.81
H 3.13 0.27 0.25
H 2.28 -1.16 -0.32
H 2.56 -0.48 2.39

Saddle point (Å), 2.72 eV above the start
C 0.74 0.82 -1.08
C -0.79 0.78 -1.28
C -1.26 -0.25 -0.24
C -0.05 -0.85 0.44
C 0.98 0.27 0.33
C -2.52 -0.85 -0.26
F -3.28 0.29 1.11
C 2.41 -0.17 0.55
O 2.62 -0.75 1.83
H 1.23 0.16 -1.80
H 1.15 1.82 -1.22
H -1.24 1.75 -1.09
H -1.05 0.48 -2.29
H -1.99 0.33 0.63
H 0.32 -1.72 -0.11
H -0.24 -1.16 1.47
H 0.73 1.05 1.06
H -2.72 -1.73 0.31
H -3.27 -0.54 -0.97
H 3.10 0.67 0.39
H 2.67 -0.95 -0.17
H 2.47 -0.07 2.50

Product (Å), +0.19 eV from the start
C 0.73 0.76 -1.14
C -0.79 0.70 -1.32
C -1.22 -0.48 -0.47
C -0.05 -0.93 0.37
C 0.95 0.24 0.28
C -2.44 -1.02 -0.45
F -2.54 1.20 1.67
C 2.38 -0.16 0.56
O 2.56 -0.72 1.85
H 1.21 0.08 -1.85
H 1.13 1.76 -1.30
H -1.25 1.61 -0.92
H -1.11 0.61 -2.35
H -2.48 0.53 1.03
H 0.41 -1.81 -0.09
H -0.32 -1.19 1.39
H 0.64 1.01 0.99
H -2.68 -1.86 0.19
H -3.23 -0.66 -1.10
H 3.05 0.69 0.41
H 2.68 -0.94 -0.14
H 2.39 -0.04 2.50

Changing bonds at start, saddle and product (Å; atoms numbered as listed): C3–H14 1.09, 1.28, 2.20; C6–F7 1.39, 1.94, 3.07; F7–H14 2.62, 1.38, 0.93